Computed activation energies (electronic energies, gas phase; closed-shell steps only; from a machine-learned potential, ±2 kJ/mol)

CO/N=C(/C)[CH2:1][CH2:2][F:3]>>CO/N=C(/C)[CH:1]=[CH2:2].[FH:3]
broken C1–H4, C2–F3; formed F3–H4
Ea = 267 kJ/mol

CO/[N:1]=C(\CCF)[CH3:2]>>CO[NH:1]C(CCF)=[CH2:2]
broken C2–H3; formed N1–H3
Ea = 286 kJ/mol

C/C(=N/[O:2][CH3:1])[CH2:3]CF>>C/C(N=[O:2])=[CH:3]\CF.[CH4:1]
broken C1–O2, C3–H4; formed C1–H4
Ea = 336 kJ/mol